Isomers, calculated energies in kcal/mol (gas phase, electronic energies; best shapes found; from a machine-learned potential, ±0.6 kcal/mol)

isomer,energy
CPC(Br)/C(C)=[N+](\C)[O-],0
C=C(C(Br)PC)N(C)O,6
CP[C@H](Br)[C@@]1(C)ON1C,8
C=C(C=[PH](C)Br)N(C)O,12